Computed activation energies (gas phase, no zero-point energy; relative to separate molecules; closed-shell steps only)

reactant: NC/N=[C:1](/[OH+:2][BH2-:4]C(=O)CN=S)[SH:3]
product: NCN=[C:1]=[S:3].O=C(CN=S)[BH:4][OH:2].[H:5][H:6]
bonds: broken C1–O2, S3–H5, B4–H6; formed H5–H6
barrier: 32.0 ± 2.2 kcal/mol

reactant: NC/[N:1]=C(\S)[OH+:2][BH2-][C:3](=[O:4])[CH2:5]N=[S:6]
product: NC[N+:1]1=C(S)[O:2][BH2-][C:3]1([OH:4])/[CH:5]=N\[SH:6]
bonds: broken O2–H7, C5–H8; formed N1–C3, H7–S6, O4–H8
barrier: 47.6 ± 2.2 kcal/mol

reactant: NC/N=[C:1](/[OH+:2][BH2-]C(=O)CN=S)[SH:3]
product: NCN=[C:1]=[O+:2][BH2-]C(=O)CN=S.[SH2:3]
bonds: broken C1–S3, O2–H4; formed S3–H4
barrier: 53.5 ± 2.2 kcal/mol


reactant: CC(Cl)[CH2:1][F:2].N#CS[C:3]1=[CH:4]C1
product: C[C@@H](Cl)[CH2:1][C@@:3]1(SC#N)C[C@H:4]1[F:2]
bonds: broken C1–F2; formed C1–C3, F2–C4
barrier: 65.5 ± 0.8 kcal/mol